Easiest reactions found, calculated (electronic energies, gas phase; relative to separate molecules; products in contact; from a machine-learned potential)

reactant: CB/N=C(/C)C=N
product: CB=N/C(C)=C\N
reaction energy: -8.2 ± 0.5 kcal/mol
barrier: 38.6 ± 0.5 kcal/mol

reactant: CB/N=C(/C)C=N
product: CB1N=C(C)CN1
reaction energy: -41.6 ± 0.5 kcal/mol
barrier: 52.0 ± 0.5 kcal/mol

reactant: CB/N=C(/C)C=N
product: CB/N=C\C(C)=N
reaction energy: -1.8 ± 0.5 kcal/mol
barrier: 67.3 ± 0.5 kcal/mol

reactant: CB/N=C(/C)C=N
product: C=C(C=N)NBC
reaction energy: -8.9 ± 0.5 kcal/mol
barrier: 71.7 ± 0.5 kcal/mol

reactant: C=NCC1NS1.O=C1C=CN=N1
product: C=NCC1([NH+]2N=CC=C2[O-])NS1
reaction energy: -22.6 ± 0.9 kcal/mol
barrier: 30.4 ± 0.8 kcal/mol

reactant: C=NCC1NS1.O=C1C=CN=N1
product: C=[N+]=CC1NS1.[O-]c1ccn[nH]1
reaction energy: 6.8 ± 2.2 kcal/mol
barrier: 31.8 ± 2.2 kcal/mol

reactant: C=NCC1NS1.O=C1C=CN=N1
product: C=NCC1=[NH+]S1.[O-]c1ccn[nH]1
reaction energy: 20.6 ± 2.2 kcal/mol
barrier: 33.8 ± 2.2 kcal/mol